Partners for C=CC(=O)C[Si](C)(C)C: lowest computed barriers found (gas phase, no zero-point energy; relative to separate molecules; ±3 kJ/mol)

ozone: C[Si](C)(C)CC(=O)C1COOO1, barrier 18 kJ/mol, ΔE -230 kJ/mol
formic acid: C=CC(O)(C[Si](C)(C)C)OC=O, barrier 47 kJ/mol, ΔE -18 kJ/mol
hydrogen bromide: C=CC(O)(Br)C[Si](C)(C)C, barrier 74 kJ/mol, ΔE -20 kJ/mol
silane: C/C=C(/C[Si](C)(C)C)O[SiH3], barrier 116 kJ/mol, ΔE -166 kJ/mol
phosphine: C[Si](C)(C)CC(=O)CCP, barrier 161 kJ/mol, ΔE -103 kJ/mol